Calculated reactions (gas phase, no zero-point energy; relative to separate molecules; machine-learned potential, ±3 kJ/mol)

product, barrier (kJ/mol)

C=CC(=C)OC.N=C=NCCl
C=C/C(C)=[O+]/C.C=NC#N.[Cl-]	107  (loss of chloride)
C=C(OC)C(C)N(C#N)CCl	132  (addition)
C=C(CCC(=N)/N=C/Cl)OC	151  (addition)
C/C=C(/CN(C#N)CCl)OC	175  (addition)
C=C(CCN=C=NCCl)OC	228  (addition)
C=CC(CN=C=NCCl)OC	263  (addition)
C=CC(=C)OC.N=C=NCO
C=CC(C)(OC)N(C#N)CO	115  (addition)
COC1=CCC(=N)N(CO)C1	176  ([4+2] cycloaddition)
C=CC(=C)OC.N=C=NCC=O
COC1=CCC(=N)N(CC=O)C1	149  ([4+2] cycloaddition)
C=C(OC)C(C)O/C=C/N=C=N	165  (addition)
C=C(CCO/C=C/N=C=N)OC	170  (addition)
C=C(CCC(=O)CN=C=N)OC	210  (addition)